Easiest reactions found, calculated (gas phase, electronic energies; relative to separate molecules; products apart, ions in contact; from a machine-learned potential)

N=C([O-])Cc1ccccc1
  NC(=O)Cc1[c-]cccc1   activation energy 24.6 ± 0.7 kcal/mol; ΔE = +24.2 ± 0.7 kcal/mol
  Cc1ccccc1.N#C[O-]   activation energy 42.1 ± 0.7 kcal/mol; ΔE = -11.8 ± 0.7 kcal/mol
  N/C([O-])=C/c1ccccc1   activation energy 44.9 ± 0.7 kcal/mol; ΔE = -0.8 ± 0.7 kcal/mol
  O=C1CC2=CC(C=C[CH-]2)N1   activation energy 67.8 ± 0.7 kcal/mol; ΔE = +66.1 ± 0.7 kcal/mol
  O=C1C[C-]2C=CC(C=C2)N1   activation energy 71.3 ± 0.7 kcal/mol; ΔE = +64.8 ± 0.7 kcal/mol
COCC(=O)OC.NO
  COCC(O)(NO)OC   activation energy 37.2 ± 0.6 kcal/mol; ΔE = -0.9 ± 0.6 kcal/mol
  COCC(O)(OC)ON   activation energy 37.3 ± 0.6 kcal/mol; ΔE = -1.4 ± 0.6 kcal/mol
  COC.COC(=O)ON   activation energy 83.7 ± 0.6 kcal/mol; ΔE = -2.7 ± 0.6 kcal/mol
CC1CSSN=N1
  CC1CS1=S.N#N   activation energy 13.4 ± 0.6 kcal/mol; ΔE = -31.2 ± 0.5 kcal/mol
  C/C=N/N=S.C=S   activation energy 53.0 ± 0.5 kcal/mol; ΔE = +53.8 ± 0.5 kcal/mol
C=C(NC)/C(=C\C)OC
  C=C/C(OC)=C(\C)NC   activation energy 39.6 ± 0.7 kcal/mol; ΔE = +1.2 ± 0.6 kcal/mol
  C=[O+][C-](CC)C(=C)NC   activation energy 61.6 ± 0.6 kcal/mol; ΔE = +46.7 ± 0.6 kcal/mol
  C/C=C(OC)\C(C)=N/C   activation energy 63.8 ± 0.6 kcal/mol; ΔE = -2.4 ± 0.6 kcal/mol
  C=O.CC=C=C(C)NC   activation energy 66.5 ± 0.6 kcal/mol; ΔE = +26.9 ± 0.7 kcal/mol
C1=CCC=C1.COCc1ccncc1
  COCC1=CC=N[C@H]2[C@@H]1[C@@H]1C=C[C@H]2C1   activation energy 30.7 ± 1.0 kcal/mol; ΔE = +1.4 ± 1.0 kcal/mol
  COC[C@]12C=CN=C[C@H]1[C@@H]1C=C[C@H]2C1   activation energy 32.5 ± 1.0 kcal/mol; ΔE = +2.5 ± 1.0 kcal/mol
ClC#CC(Cl)[N+]12C=C1[CH-]2
  C#C/C=N/C(Cl)C#CCl   activation energy 12.5 ± 0.6 kcal/mol; ΔE = -93.1 ± 0.6 kcal/mol